Loss of hydrogen bromide, calculated barrier and reaction energy (gas phase, no zero-point energy; products apart; closed-shell steps only; ±0.6 kcal/mol)

(barrier, reaction energy; kcal/mol)
C[C@H](F)[C@H](Br)[C@@H]1O[C@H]1C | Br.C/C(F)=C/[C@@H]1O[C@H]1C | 57.3 | 18.2
CCC(Br)C(Cl)Cl | Br.C/C=C/C(Cl)Cl | 57.3 | 19.8
C=C1OCC(Br)=CS1 | Br.C=C1OC=C=CS1 | 86.6 | 51.5
CO[C@H](Br)[C@@H](C)C(Cl)=C=S | Br.CO/C=C(/C)C(Cl)=C=S | 38.4 | 20.7
O/C(Br)=C1/C=NC1 | Br.O=C=C1C=NC1 | 47.4 | 12.2
C=COC1=CC(Br)CC1 | Br.C=COC1=CCC=C1 | 30.0 | 20.0